Calculated barriers (gas phase, no zero-point energy; relative to separate molecules; closed-shell steps only)

CCC1OC1=O.FC#CC1=CC1

| product | barrier (kJ/mol) |
|---|---|
| CC[C@H]1O[C@@]12O[C@@H]1CC1=C=C2F | 145 ± 4 |

---

O=C1[C@H]2[C@@H](F)[C@@H]12.OCC(Cl)CS

| product | barrier (kJ/mol) |
|---|---|
| O=C(SC[C@H](Cl)CO)[C@@H]1C[C@@H]1F | 158 ± 4 |
| O=C=C[C@H](F)COC[C@@H](Cl)CS | 212 ± 4 |

---

CCC(S)(/C=C/N)NC

| product | barrier (kJ/mol) |
|---|---|
| CCC([S-])(/C=C/N)[NH2+]C | 115 ± 3 |
| CC[C@]1(NC)S[C@H]1CN | 245 ± 9 |
| CCC(S)(CC=N)NC | 268 ± 3 |
| CCC(S)(/[C-]=C/N)[NH2+]C | 278 ± 3 |
| CC/C(S)=C\C=N.CN | 278 ± 3 |
| C/C=C(\C=C\N)NC.S | 302 ± 3 |

---

NC(CP)N=C=O

| product | barrier (kJ/mol) |
|---|---|
| N#CO.N=CCP | 142 ± 2 |
| N=C=O.N=CCP | 148 ± 2 |
| N#CO.N/C=C\P | 159 ± 2 |
| NC(=O)/N=C\CP | 207 ± 2 |
| NC1CPC(O)=N1 | 263 ± 2 |
| NC1CPC(=O)N1 | 298 ± 2 |
| NC1CPN1C=O | 305 ± 3 |
| CP.N=CN=C=O | 430 ± 2 |

---

COCC(O)=C=C(N)SN

| product | barrier (kJ/mol) |
|---|---|
| COCC(=O)/C=C(/N)SN | 155 ± 3 |
| COCC([O-])=C=C([NH3+])SN | 158 ± 3 |
| COCC(=O)/C=C(\N)SN | 161 ± 3 |
| COCC(O)=C=C=N.[NH3+][S-] | 171 ± 3 |
| COC/C(O)=C(/N)C(N)=S | 248 ± 3 |
| COC.NSC(N)=C=C=O | 363 ± 3 |

---

C=C(C#N)CP.C[C@]12C[C@]1(C)N2

| product | barrier (kJ/mol) |
|---|---|
| C=C(CP)C(=N)N1[C@@]2(C)C[C@@]12C | 235 ± 4 |

---

C[C@]12C=N[C@H](C1)NC2

| product | barrier (kJ/mol) |
|---|---|
| C=N.CC1=CN=CC1 | 159 ± 2 |
| C=NC1CC(C)=CN1 | 227 ± 2 |
| CC1(C=N)CC=NC1 | 239 ± 3 |

---

B[C@]12CC[C@H]1C2.C/C=N/NC=O

| product | barrier (kJ/mol) |
|---|---|
| C/C=N/NCOB[C@]12CC[C@H]1C2 | 42 ± 4 |
| C/C=N/[NH+]([BH2-]C1=CCC1C)C=O | 290 ± 9 |